Calculated barriers (gas phase, no zero-point energy; relative to the pair in contact)

Reactions of C#CC(=O)OC.C[S-]

| product | barrier (kcal/mol) |
|---|---|
| COC([O-])=C=CSC | 9.5 ± 0.6 |
| C#CC(=O)[O-].CSC | 49.6 ± 0.6 |

Reactions of C#CCCl.C=[NH2+]

| product | barrier (kcal/mol) |
|---|---|
| [NH3+]CC=C=CCl | 21.8 ± 0.4 |
| [NH2+]=C/C=C/CCl | 34.9 ± 0.4 |
| C[NH2+]C=C=CCl | 37.7 ± 0.4 |
| ClCC1=C[NH2+]C1 | 38.0 ± 0.4 |
| C=C=C[NH2+]CCl | 42.5 ± 0.4 |
| C=[NH+]C(=C)CCl | 43.8 ± 0.4 |
| C#CC[NH2+]CCl | 45.4 ± 0.4 |
| ClC[NH2+]C1=CC1 | 57.4 ± 0.4 |
| C#CC[NH+]=C.Cl | 61.1 ± 0.5 |
| C#CC(Cl)C[NH3+] | 72.2 ± 0.5 |

Reactions of C#CNC(C)=O.[Br-]

| product | barrier (kcal/mol) |
|---|---|
| CC(=O)N/[C-]=C/Br | 36.6 ± 0.5 |
| C#CBr.CC(=N)[O-] | 66.3 ± 0.6 |

Reactions of C#CCC=C.[Cl-]

| product | barrier (kcal/mol) |
|---|---|
| C=CC/[C-]=C/Cl | 41.8 ± 0.4 |
| C=CCCl.[C-]#C | 62.2 ± 0.4 |
| C#C[CH2-].C=CCl | 71.9 ± 0.4 |

Reactions of C#Cc1cccs1.C[S-]

| product | barrier (kcal/mol) |
|---|---|
| [CH-]=C(SC)c1cccs1 | 12.0 ± 0.6 |
| C#C[C-]1C=CC(SC)S1 | 13.7 ± 0.6 |
| CS/C=[C-]/c1cccs1 | 14.4 ± 0.7 |
| C#C/C(=C\C=C/[S-])SC | 39.9 ± 0.7 |

Reactions of C#CB(O)O.[C-]#N

| product | barrier (kcal/mol) |
|---|---|
| C#CB([O-])O.C#N | 1.6 ± 0.5 |
| C#N.[C-]#CB(O)O | 19.4 ± 0.5 |
| [CH-]=C(C#N)B(O)O | 24.5 ± 0.5 |
| N#CC=C=[B-](O)O | 28.4 ± 0.5 |

Reactions of C#CC(C)C.CC#[O+]

| product | barrier (kcal/mol) |
|---|---|
| CC1=[O+]C=C1C(C)C | 29.0 ± 0.3 |

Reactions of C#Cc1ccc([N+](=O)[O-])cc1.[OH-]

| product | barrier (kcal/mol) |
|---|---|
| C#CC1=C=CC(=[N+]([O-])[O-])C=C1.O | 0.8 ± 0.8 |
| [O-][N+]([O-])=C1C=CC(=C=CO)C=C1 | 6.1 ± 0.8 |